Reactions found by calculation (electronic energies, gas phase; reactants and products apart)

C[CH:1]([CH3:2])[N:3]=C=[NH:4]>>C(#[N:3])[NH2:4].C[CH:1]=[CH2:2]
broken C1-N3, C2-H5; formed N4-H5
Ea = 48.6 ± 0.5 kcal/mol, reaction energy 17.0 ± 0.4 kcal/mol

C[CH:2]([CH3:1])[N:3]=C=N>>C[CH:2]=[CH2:1].N=C=[NH:3]
broken C1-H4, C2-N3; formed N3-H4
Ea = 70.7 ± 0.5 kcal/mol, reaction energy 20.5 ± 0.4 kcal/mol

C[CH:1](C)N=[C:2]=N>>C[C:1](C)=N[CH:2]=N
broken C1-H3; formed C2-H3
Ea = 75.2 ± 0.4 kcal/mol, reaction energy 2.1 ± 0.4 kcal/mol

CC(C)[N:1]=C=[NH:2]>>CC(C)[NH:1]C#[N:2]
broken N2-H3; formed N1-H3
Ea = 78.8 ± 0.5 kcal/mol, reaction energy -4.3 ± 0.4 kcal/mol

C[CH:1](N=C=[NH:3])[CH3:2]>>C/[CH:1]=N/C#[N:3].[CH4:2]
broken C1-C2, N3-H4; formed C2-H4
Ea = 87.1 ± 0.4 kcal/mol, reaction energy 13.2 ± 0.4 kcal/mol

CC(N=[C:2]=[NH:3])[CH3:1]>>CC1N=[C:2]([NH2:3])[CH2:1]1
broken C1-H4; formed C1-C2, N3-H4
Ea = 94.7 ± 0.4 kcal/mol, reaction energy 4.9 ± 0.4 kcal/mol

---

Cl[C:2](C1=NOO1)=[O:1].N1OC1C(=[O:3])[OH:4]>>Cl[C@:2](C1=NOO1)([OH:1])[O:3]C([C@H]1NO1)=[O:4]
broken O4-H5; formed O1-H5, C2-O3
Ea = 18.0 ± 1.0 kcal/mol, reaction energy 3.5 ± 0.9 kcal/mol

O=C(C1NO1)[OH:3].O=C(Cl)[C:1]1=[N:2]OO1>>O=C(Cl)[C@@:1]1([O:3]C(=O)[C@H]2NO2)OO[NH:2]1
broken O3-H4; formed C1-O3, N2-H4
Ea = 48.9 ± 0.9 kcal/mol, reaction energy 5.1 ± 0.9 kcal/mol